Substitution at carbon, calculated barrier and reaction energy (gas phase, electronic energies; relative to separate molecules; products in contact; closed-shell steps only)

barrier, reaction energy in kJ/mol
O=CCS.[CH2-][S+](C)C → C=[S+]C.CC([O-])CS: 159 ± 9, 88 ± 9
C=[N+](C)[O-].CSC(=O)CS(C)=O → C=[N+](C)OC.CSC(=O)CS[O-]: 233 ± 9, 183 ± 9
CSC(=O)CC(F)(F)F.NN → C[NH2+]N.O=C([S-])CC(F)(F)F: 256 ± 3, -11 ± 3
CCC(=O)SC.CNC → CCC(=O)[S-].C[NH+](C)C: 259 ± 3, -17 ± 3
CN.CSC(=O)CP(C)C → CP(C)CC(=O)[S-].C[NH2+]C: 285 ± 3, -13 ± 3
CSC(=O)CCF.[N-]=[N+]=N → CN=[N+]=N.O=C([S-])CCF: 291 ± 9, 280 ± 9